Lowest calculated barriers found (gas phase, no zero-point energy; reactants and products apart; closed-shell steps only; machine-learned potential)

reaction, barrier, reaction energy (kcal/mol)
CCC(C)C1(S)CCC1 >> C=C.C=C(S)C(C)CC  62.5 ± 2.1  21.7 ± 0.6
CCC(C)C1(S)CCC1 >> CCCC(=S)C(C)CC  67.2 ± 0.6  -8.4 ± 0.6
CCC(C)C1(S)CCC1 >> CCCC.S=C1CCC1  80.2 ± 0.6  20.9 ± 0.6
C=CN(C#CN=O)C(N)CO >> C=CN=C=CN=O.N/C=C\O  40.1 ± 0.8  0.4 ± 0.8
C=CN(C#CN=O)C(N)CO >> C=CN1[C][C@@H](N=O)OC[C@@H]1N  54.9 ± 0.8  3.2 ± 0.8
C=CN(C#CN=O)C(N)CO >> C=CN1/C(=C\N=O)OCC1N  56.5 ± 0.8  -47.4 ± 0.8
C/N=C/C=[O+]/C(C)=O >> CNC=C=[O+]C(C)=O  47.8 ± 0.6  22.8 ± 0.6
C/N=C/C=[O+]/C(C)=O >> C[N+]1=CC(=O)C1(C)O  68.7 ± 0.6  -4.3 ± 0.6
C/N=C/C=[O+]/C(C)=O >> C=C(O)/[O+]=C/C=N/C  85.6 ± 0.6  19.9 ± 0.6
CNCC(F)(CCl)NC#N >> CN/C=C(/CCl)NC#N.F  49.5 ± 0.7  12.1 ± 0.7
CNCC(F)(CCl)NC#N >> CNC/C(=C/Cl)NC#N.F  49.6 ± 0.7  16.2 ± 0.7
CNCC(F)(CCl)NC#N >> CNC/C(CCl)=N\C#N.F  51.8 ± 0.7  14.4 ± 0.7
CNCC(F)(CCl)NC#N >> CNC/C(CCl)=N/C#N.F  52.4 ± 0.7  14.2 ± 0.7
CNCC(F)(CCl)NC#N >> CN/C=C(/F)CCl.N=C=N  63.0 ± 0.7  27.8 ± 0.7
CNCC(F)(CCl)NC#N >> CNCC(Cl)(CF)NC#N  63.0 ± 0.7  2.1 ± 0.7
CNCC(F)(CCl)NC#N >> CNC/C(F)=C/Cl.N=C=N  68.2 ± 0.7  29.6 ± 0.7
CNCC(F)(CCl)NC#N >> CNCC(F)(CCl)N=C=N  80.5 ± 0.7  3.8 ± 0.7
CNCC(F)(CCl)NC#N >> CCl.CNC/C(F)=N\C#N  115.4 ± 0.7  21.1 ± 0.7
C=CC(=O)CBr.O=C1[C@@H]2[C@@H](F)[C@H]12 >> O=C1[C@@H]2[C@H]1[C@]2(F)C/C=C(\O)CBr  47.1 ± 0.8  -20.6 ± 0.8
N[C@@]12OC[C@]1(C=O)O2 >> C=C(C=O)OC(N)=O  9.3 ± 0.6  -53.5 ± 0.6
N[C@@]12OC[C@]1(C=O)O2 >> NC(=O)C(C=O)C=O  42.2 ± 0.6  -54.9 ± 0.6
N=C(S)C(S)C[SiH3] >> NC(=S)C(S)C[SiH3]  29.1 ± 0.5  -12.3 ± 0.5
N=C(S)C(S)C[SiH3] >> S[C@@H]1C[SiH2]N[C@H]1S  44.7 ± 0.5  -29.0 ± 0.5
N=C(S)C(S)C[SiH3] >> S[C@@H]1C[SiH2]N[C@@H]1S  49.3 ± 0.5  -27.4 ± 0.5
N=C(S)C(S)C[SiH3] >> N=C1SC1C[SiH3].S  53.0 ± 0.5  24.4 ± 0.5
N=C(S)C(S)C[SiH3] >> N#CC(S)C[SiH3].S  57.5 ± 0.5  8.8 ± 0.5
N=C(S)C(S)C[SiH3] >> N=C(S)/C=C/[SiH3].S  66.6 ± 2.1  18.4 ± 0.5
N=C(S)C(S)C[SiH3] >> N/C(S)=C(/S)C[SiH3]  68.4 ± 0.5  2.8 ± 0.5
C/C=C/[C@@H]1CCC[C@]1(C)Br >> Br.C=C1CCCC1/C=C/C  53.7 ± 0.7  24.0 ± 0.7
C/C=C/[C@@H]1CCC[C@]1(C)Br >> CC[C@H]1[C@@H]2CC[C@](C)(Br)[C@H]12  84.4 ± 2.1  4.6 ± 0.7